Isomers by computed energy, eV (gas phase, electronic energies; best shapes found; ±0.02 eV)

| isomer | energy |
|---|---|
| C=CC(=O)N(N)[SiH3] | 0.00 |
| C=C/C(=N\[SiH3])ON | 1.23 |
| C/C=C(\N=[SiH2])ON | 2.47 |
| C=C/C(=[NH+]\[SiH2-])ON | 2.66 |

| isomer | energy |
|---|---|
| CC(=O)CC(=N)/C=C(\C)CF | 0.00 |
| C=C1CC(=N)[C@H]([C@@H](C)CF)O1 | 0.16 |
| CC(=O)CC(N)=C=C(C)CF | 0.64 |

| isomer | energy |
|---|---|
| CC(C)(C=O)C(=O)F | 0.00 |
| C[C@]1(C(=O)F)C[C@H]1O | 0.56 |
| C/C(CC=O)=C(/O)F | 0.83 |
| CC(/C=C\O)=C(/O)F | 1.06 |
| C[C@]12C[C@H]1O[C@]2(O)F | 1.65 |

| isomer | energy |
|---|---|
| CC1=C(S)C(C)SC1 | 0.00 |
| C[C@H]1CS[C@@H](C)C1=S | 0.02 |
| C[C@H]1C=C(S)[C@@H](C)S1 | 0.10 |
| C/C=C(S)/C(C)=C/S | 0.80 |
| C[C@H]1C(=S)[C@H](C)C1S | 0.87 |
| C/C=C(\S)C(C)C=S | 0.90 |
| C=C[C@@]1(S)[C@@H](C)[C@H]1S | 1.39 |

| isomer | energy |
|---|---|
| C/C=C\[C@H](P)[C@]1(C)PS[C@@H]1C | 0.00 |
| C/C=C\[C@H](P)[C@](C)(P)C(C)=S | 0.75 |
| C/C=C\[C@H](P)[C@]1(C)P[C@]1(C)S | 0.77 |

| isomer | energy |
|---|---|
| BC#C/N=C(\C)O | 0.00 |
| BC=C=NC(=C)O | 0.19 |
| BC/C(O)=N\C#C | 0.41 |